Computed activation energies (gas phase, electronic energies; relative to separate molecules; closed-shell steps only; from a machine-learned potential)

C/N=C1\NCC(O)N1C
→ C/N=C(/NC)NCC=O: activation energy 188 ± 3 kJ/mol
→ C/N=C(\NC)NCC=O: activation energy 215 ± 3 kJ/mol
→ C/N=c1\[nH]ccn1C.O: activation energy 236 ± 3 kJ/mol  (loss of water)
→ C/N=C1\[N-]CC(O)[NH+]1C: activation energy 311 ± 3 kJ/mol  (hydrogen shift)
→ C/N=C(\NC)N(C)C=O: activation energy 385 ± 3 kJ/mol

---

CC/N=C1/C[C@]2(CO2)S[C@@H]1Cl
→ C/C=N\C1=CSC2(CO2)C1.Cl: activation energy 191 ± 3 kJ/mol  (loss of hydrogen chloride)
→ CC/N=C1/C[C@@H](C=O)S[C@@H]1Cl: activation energy 204 ± 9 kJ/mol
→ CC/N=C1/C=C(CO)SC1Cl: activation energy 221 ± 3 kJ/mol
→ C=C.N=C1C[C@]2(CO2)S[C@@H]1Cl: activation energy 285 ± 3 kJ/mol  (loss of ethylene)
→ C/C=N/C(=C/Cl)CC1(S)CO1: activation energy 293 ± 9 kJ/mol
→ CC/N=C(/C=C1/CO1)C(S)Cl: activation energy 318 ± 3 kJ/mol
→ C.C=NC1=C(Cl)SC2(CO2)C1: activation energy 337 ± 3 kJ/mol  (loss of methane)

---

C/N=C(\N)Br.CN(C)C1=NC1=O
→ CN(C)C1=NC1(O)N(C)C(=N)Br: activation energy 184 ± 4 kJ/mol  (addition)
→ C/N=C(/Br)NC1(N(C)C)N=C1O: activation energy 195 ± 4 kJ/mol  (addition)

---

CCONC#CCOC
→ CC=O.COCC=C=N: activation energy 104 ± 3 kJ/mol  (loss of acetaldehyde)

---

COC(C#CCl)OC(C)=O
→ COC=C=C(Cl)OC(C)=O: activation energy 156 ± 3 kJ/mol  ([3,3] sigmatropic shift)
→ CO/C=C(\[C]Cl)OC(C)=O: activation energy 194 ± 3 kJ/mol  ([2,3] sigmatropic shift)
→ C=O.CC(=O)OC=C=CCl: activation energy 201 ± 3 kJ/mol  (loss of formaldehyde)
→ C=C(O)OC(C#CCl)OC: activation energy 312 ± 3 kJ/mol  ([1,3] hydrogen shift)

---

C1CPNN1.CC(C=O)C=O
→ C[C@H](C=O)[C@H](O)N1CCPN1: activation energy 119 ± 3 kJ/mol  (addition)

---

N/C=C/C#CO.OC1NC1=C=S
→ N/C=C/C(=C=O)/C(S)=C1/NC1O: activation energy 30 ± 4 kJ/mol  (addition)

---

C/C(S)=C(\S)CCl
→ C=C(S)C(C)=S.Cl: activation energy 111 ± 2 kJ/mol  (loss of hydrogen chloride)
→ C=C(S)C(=S)CCl.[H][H]: activation energy 238 ± 2 kJ/mol  (loss of hydrogen)
→ CC(S)C(=S)CCl: activation energy 255 ± 2 kJ/mol  ([1,3] hydrogen shift)

---

CSCC(C)(F)Br
→ Br.CS/C=C(/C)F: activation energy 206 ± 2 kJ/mol  (loss of hydrogen bromide)
→ Br.C=C(F)CSC: activation energy 212 ± 2 kJ/mol  (loss of hydrogen bromide)
→ CS/C=C(\C)Br.F: activation energy 266 ± 2 kJ/mol  (loss of hydrogen fluoride)
→ C=C(Br)CSC.F: activation energy 267 ± 2 kJ/mol  (loss of hydrogen fluoride)
→ CS/C=C(/C)Br.F: activation energy 269 ± 2 kJ/mol  (loss of hydrogen fluoride)
→ CS[C@H](Br)[C@@H](C)F: activation energy 288 ± 2 kJ/mol
→ CSCC(F)CBr: activation energy 298 ± 3 kJ/mol

---

C/C(S)=N\C#N.OC(S)=C=S
→ C/C(S)=N\C(=N)C(=S)C(O)=S: activation energy 55 ± 3 kJ/mol  (addition)
→ CC(=S)N(C#N)C(=S)C(O)S: activation energy 60 ± 3 kJ/mol  (addition)
→ CC(S)(NC#N)C(=S)C(=O)S: activation energy 61 ± 3 kJ/mol  (addition)
→ C[C@]1(S)N=C=NC(=S)[C@]1(O)S: activation energy 111 ± 3 kJ/mol  ([4+2] cycloaddition)
→ CC(S)(N=C=N)C(=S)C(=O)S: activation energy 115 ± 3 kJ/mol  (addition)

---

CC1=C[C@](N)([C@@]2(C)CN2)CO1
→ C/N=C(\C)C1(N)C=C(C)OC1: activation energy 285 ± 3 kJ/mol
→ CO/C(C)=C\C(=N)C1(C)CN1: activation energy 293 ± 3 kJ/mol
→ C=C(CN)C1(N)C=C(C)OC1: activation energy 300 ± 3 kJ/mol
→ CC1=[C-][C@]([NH3+])([C@@]2(C)CN2)CO1: activation energy 306 ± 3 kJ/mol  ([1,3] hydrogen shift)
→ C=C=C[C@@](N)(CO)[C@@]1(C)CN1: activation energy 359 ± 3 kJ/mol

---

N=C(N)CC(S)=C=S
→ NC(=[NH2+])CC([S-])=C=S: activation energy 42 ± 2 kJ/mol  ([1,5] hydrogen shift)
→ NC(N)=CC(S)=C=S: activation energy 252 ± 2 kJ/mol  ([1,3] hydrogen shift)